Calculated start, saddle point and product (electronic energies, gas phase; from a machine-learned potential, ±0.03 eV)

C=[O+]C.CC(=O)OCBr → C/[O+]=C(\C)OCBr.C=O (substitution at carbon)

Reactant (Å):
C 2.7 -0.2 1.5
Br 4.5 -0.2 2.2
O 2.7 0.7 0.4
C 1.5 0.8 -0.2
C 1.6 1.8 -1.3
O 0.5 0.2 0.1
H 2.5 -1.2 1.1
H 2.0 0.1 2.3
H 2.3 1.5 -2.0
H 2.0 2.8 -0.9
H 0.6 1.9 -1.8
C -3.9 -1.7 -0.5
O -3.4 -0.9 0.3
C -2.0 -0.4 0.2
H -3.3 -2.1 -1.3
H -5.0 -1.9 -0.4
H -1.6 -0.7 1.1
H -1.5 -1.0 -0.6
H -2.0 0.6 -0.0

Transition state (Å), 0.47 eV above it:
C 2.8 -0.4 1.7
Br 4.6 -0.2 2.2
O 2.5 0.5 0.6
C 1.3 0.5 0.1
C 1.2 1.5 -1.0
O 0.4 -0.2 0.6
H 2.6 -1.4 1.4
H 2.1 -0.1 2.5
H 1.9 1.2 -1.8
H 1.6 2.5 -0.7
H 0.2 1.5 -1.4
C -3.8 -1.1 -1.1
O -3.3 -0.3 -0.4
C -1.5 -0.2 0.0
H -3.1 -1.9 -1.6
H -4.9 -1.2 -1.3
H -1.6 -0.8 0.9
H -1.2 -0.7 -0.9
H -1.5 0.9 0.1

Product (Å), at -0.44 eV:
C 2.6 0.1 2.3
Br 4.3 0.6 3.0
O 2.3 0.9 1.1
C 1.3 0.7 0.4
C 1.1 1.5 -0.8
O 0.5 -0.2 0.8
H 2.6 -1.0 2.0
H 1.8 0.3 3.0
H 1.1 0.9 -1.7
H 1.9 2.2 -0.9
H 0.1 2.0 -0.7
C -3.9 -1.4 -2.1
O -2.9 -1.0 -1.5
C -0.7 -0.6 0.0
H -3.9 -2.1 -2.9
H -4.9 -0.9 -1.8
H -1.1 -1.4 0.6
H -0.4 -0.8 -1.0
H -1.4 0.3 0.1

Changing bonds at start, saddle and product (Å; atoms numbered as listed): O13–C14 1.50, 1.90, 2.75; O6–C14 2.61, 1.97, 1.47